Calculated reactions and barriers (gas phase, electronic energies; relative to separate molecules; products apart, ions in contact; closed-shell steps only; machine-learned potential)

N[B:1]1CC[O:4][CH2:3][CH2:2]1>>N[B:1]1CC[O:4]1.[CH2:2]=[CH2:3]
broken B1–C2, C3–O4; formed B1–O4
activation energy 231 ± 2 kJ/mol, energy change 45 ± 2 kJ/mol

N[B:1]1CCO[CH2:2][CH2:3]1>>N[BH:1]CCO[CH:2]=[CH2:3]
broken B1–C3, C2–H4; formed B1–H4
activation energy 235 ± 2 kJ/mol, energy change 99 ± 2 kJ/mol

NB1CC[O:1][CH2:2][CH2:3]1>>NB(CC[OH:1])[CH:3]=[CH2:2]
broken O1–C2, C3–H4; formed O1–H4
activation energy 279 ± 2 kJ/mol, energy change 45 ± 2 kJ/mol

C1C[B:2]([NH2:1])[CH2:3]CO1>>C(C[B:2]=[NH:1])OC[CH3:3]
broken N1–H4, B2–C3; formed C3–H4
activation energy 333 ± 2 kJ/mol, energy change 115 ± 2 kJ/mol

N[B:1]1[CH2:2]COC[CH2:3]1>>N[B:1]=[CH:3]COC[CH3:2]
broken B1–C2, C3–H4; formed C2–H4
activation energy 344 ± 2 kJ/mol, energy change 202 ± 2 kJ/mol

NB1CC[O:1][CH2:2][CH2:3]1>>NB1CC[O:1][CH:3]1[CH3:2]
broken O1–C2, C3–H4; formed O1–C3, C2–H4
activation energy 433 ± 2 kJ/mol, energy change 18 ± 2 kJ/mol

---

CC[C@]1(C)COC[C@@:1]1([CH3:2])[NH2:3]>>CCC1(C)COC[C:1]1=[NH:3].[CH4:2]
broken C1–C2, N3–H4; formed C2–H4
activation energy 360 ± 9 kJ/mol, energy change 52 ± 3 kJ/mol

CC[C@:1]1(C)COC[C@@:2]1(C)[NH2:3]>>CC[CH:1](C)COC[C:2](C)=[NH:3]
broken C1–C2, N3–H4; formed C1–H4
activation energy 396 ± 3 kJ/mol, energy change 34 ± 3 kJ/mol

CC[C@]1(C)CO[CH2:1][C@:2]1(N)[CH3:3]>>CCC(C)(CO[CH3:1])[C:2](N)=[CH2:3]
broken C1–C2, C3–H4; formed C1–H4
activation energy 432 ± 9 kJ/mol, energy change 62 ± 3 kJ/mol

---

CC=[C:1]=C1N=[CH:2]C1=O.COO[C:4]#[C:3]C>>C/C=[C:1]1\C2=N[CH:2](C2=O)[C:3](C)=[C:4]1OOC
formed C1–C4, C2–C3
activation energy 114 ± 4 kJ/mol, energy change -174 ± 4 kJ/mol

---

CC[C@H]1[C@H](C)N[C@@:1]1(NC)[Cl:2]>>CC[C@H]1[C@H](C)N/[C:1]1=[NH+]\C.[Cl-:2]
broken C1–Cl2
activation energy 9 ± 3 kJ/mol, energy change 5 ± 3 kJ/mol

CC[C@H:1]1[C@H](C)[NH:2][C@@:3]1(NC)[Cl:4]>>CC[C:1]1=[C:3](NC)[NH2+:2]C1C.[Cl-:4]
broken C1–H5, C3–Cl4; formed N2–H5
activation energy 340 ± 3 kJ/mol, energy change 73 ± 3 kJ/mol

CC[C@H:1]1[C@H](C)N[C@:2]1(Cl)[NH:3]C>>CC[CH2:1]C(C)N/[C:2](Cl)=[N:3]/C
broken C1–C2, N3–H4; formed C1–H4
activation energy 387 ± 3 kJ/mol, energy change -42 ± 3 kJ/mol

CC[C@@H]1[C@@](Cl)(NC)[NH:3][C@H:1]1[CH3:2]>>CC[C@@H]1[C@@](Cl)(NC)[N:3]=[CH:1]1.[CH4:2]
broken C1–C2, N3–H4; formed C2–H4
activation energy 405 ± 9 kJ/mol, energy change 99 ± 3 kJ/mol